[R]c1cc(C(F)(F)F)[nH]n1 ([1,5] hydrogen shift): calculated barriers against R (electronic energies, gas phase; closed-shell steps only; lowest routes found; ±0.8 kcal/mol)

R = difluoromethyl: FC(F)c1cc(C(F)(F)F)[nH]n1 → FC(F)C1=CC(C(F)(F)F)N=N1

barrier, reaction energy (kcal/mol)
cyclobutyl: 56.2, 25.9
hydroxymethyl: 56.3, 26.4
H: 56.9, 27.5
difluoromethyl: 58.2, 28.9
methoxycarbonyl: 58.6, 29.1